Easiest reactions found, calculated (gas phase, electronic energies; products apart, ions in contact; closed-shell steps only)

Start: CC(=N)C(=O)CC1CC1

| product | barrier (kJ/mol) | reaction energy (kJ/mol) | kind |
|---|---|---|---|
| C=C(N)C(=O)CC1CC1 | 297 ± 3 | 3 ± 3 | [1,3] hydrogen shift |
| C[C@]1(N)C(=O)C[C@H]2C[C@H]21 | 368 ± 3 | -58 ± 3 |  |
| C.N#CC(=O)CC1CC1 | 424 ± 3 | 50 ± 3 | loss of methane |

Start: CC(C(=O)[O-])c1ccc(N)cc1

| product | barrier (kJ/mol) | reaction energy (kJ/mol) | kind |
|---|---|---|---|
| C/C(=C(\[O-])O)c1ccc(N)cc1 | 222 ± 4 | 64 ± 4 | [1,3] hydrogen shift |
| CC(C(=O)O)c1c[c-]c(N)cc1 | 331 ± 4 | 181 ± 4 | hydrogen shift |

Start: N#C/C=C1/OCS1

| product | barrier (kJ/mol) | reaction energy (kJ/mol) | kind |
|---|---|---|---|
| C=O.N#CC=C=S | 176 ± 9 | 86 ± 2 | retro-[2+2] cycloaddition |
| C=S.N#CC=C=O | 181 ± 2 | 70 ± 2 | retro-[2+2] cycloaddition |
| N#CCC1=[S+][CH-]O1 | 359 ± 2 | 152 ± 2 | [1,4] hydrogen shift |
| N#CC#COCS | 362 ± 9 | 118 ± 2 |  |

Start: N#CC#CSCCO

| product | barrier (kJ/mol) | reaction energy (kJ/mol) | kind |
|---|---|---|---|
| C=CO.N#CC=C=S | 179 ± 2 | 37 ± 2 |  |
| N#CC1=C(CCO)S1 | 255 ± 2 | 56 ± 2 |  |
| N#CC1[C]SCCO1 | 275 ± 3 | 93 ± 2 |  |
| C=CSC#CC#N.O | 283 ± 2 | 61 ± 2 | loss of water |
| N=C=C=C1SC1CO | 391 ± 2 | 103 ± 2 |  |
| C=O.CSC#CC#N | 406 ± 2 | 83 ± 2 | loss of formaldehyde |

Start: O=CCC(C(=O)[O-])C(F)(F)F

| product | barrier (kJ/mol) | reaction energy (kJ/mol) | kind |
|---|---|---|---|
| O=C(O)C(/C=C\[O-])C(F)(F)F | 66 ± 3 | 48 ± 3 | [1,4] hydrogen shift |
| O=C(O)C(/C=C/[O-])C(F)(F)F | 70 ± 3 | 57 ± 3 | [1,4] hydrogen shift |
| O=CC/C(=C(\[O-])O)C(F)(F)F | 191 ± 3 | 57 ± 3 | [1,3] hydrogen shift |
| F.O=CCC(C(=O)[O-])=C(F)F | 279 ± 3 | 34 ± 3 | loss of hydrogen fluoride |
| C=C[O-].O=C1OC1C(F)(F)F | 316 ± 3 | 295 ± 3 |  |
| O=C1OC[C@H]([O-])[C@H]1C(F)(F)F | 327 ± 3 | 112 ± 3 |  |
| O=C1OC[C@H]([O-])[C@@H]1C(F)(F)F | 332 ± 3 | 121 ± 3 |  |
| O=CCO/C([O-])=C/C(F)(F)F | 397 ± 3 | 110 ± 3 | [1,3] shift of a group |

Start: NC(CC1CC1)OO

| product | barrier (kJ/mol) | reaction energy (kJ/mol) | kind |
|---|---|---|---|
| N=CCC1CC1.OO | 212 ± 2 | 90 ± 2 |  |
| CC1CC1.N=COO | 451 ± 2 | 61 ± 2 |  |